Addition, calculated (gas phase, no zero-point energy; relative to the pair in contact; closed-shell steps only; machine-learned potential, ±0.6 kcal/mol)

(barrier, reaction energy; kcal/mol)
O=C/C=C\Cc1ccccc1.[C-]#N | N#CC1C=C[CH-]C=C1C/C=C\C=O | 33.9 | 25.1
N#Cc1ccc(/C=C/C=O)cc1.[F-] | N#Cc1ccc(C(F)/C=C/[O-])cc1 | 13.6 | 1.5
C=CC=O.O=P([O-])(O)O | C=CC(O)OP(=O)([O-])O | 39.1 | -8.1
C[S-].O=C/C=C/CF | CSC(O)/[C-]=C/CF | 43.8 | 27.7
C=CC=O.[N-]=[N+]=[N-] | [N-]=[N+]=NC/C=C\[O-] | 8.7 | 7.0
NCc1ccco1.O=P([O-])(O)O | NCC1(OP(=O)([O-])O)C=CCO1 | 41.8 | 2.1
CC/C=C/C=O.[F-] | CC/C=C/C([O-])F | 10.1 | 5.6
O=C/C=C\Br.[C-]#N | N#CC([O-])/C=C\Br | 9.0 | 3.1
NCc1ccc(C(F)(F)F)cc1.[NH4+] | NC[C@H]1C=CC(C(F)(F)F)=C[C@@H]1[NH3+] | 55.7 | 31.4
CC(=O)[O-].CC(C)/C=C/C=O | CC(=O)OC(/C=C/[O-])C(C)C | 13.8 | 11.9